Calculated reactions, lowest barriers found (electronic energies, gas phase; reactants and products apart; closed-shell steps only)

**[BH3-]/[O+]=C/C=C/c1ccncc1**

| product | reaction energy (kcal/mol) | barrier (kcal/mol) | kind |
|---|---|---|---|
| [BH3-][O+]1[C@H]2[C@@H]3[C@H]2[C@@]32C=CN=C[C@@H]12 | 63.5 ± 0.8 | 109.0 ± 2.2 |  |

**F[C@H]1C[C@H]2C=C[C@@H](C1)S2**

| product | reaction energy (kcal/mol) | barrier (kcal/mol) | kind |
|---|---|---|---|
| F[C@@H]1CC=C[C@H]2S[C@H]2C1 | 7.7 ± 0.6 | 55.0 ± 2.1 | [1,3] shift of a group |

**CSCN1CSC=N1**

| product | reaction energy (kcal/mol) | barrier (kcal/mol) | kind |
|---|---|---|---|
| CSC[N+]1=CSC[N-]1 | 23.1 ± 0.6 | 62.3 ± 0.6 | hydrogen shift |
| [C-]#[N+]N(CS)CSC | 33.9 ± 0.6 | 63.3 ± 0.6 |  |
| CS/C=N/CSC=N | -8.7 ± 0.6 | 70.3 ± 0.6 |  |
| CSCN1CS[C]N1 | 30.2 ± 0.6 | 70.8 ± 0.6 | [1,2] hydrogen shift |
| C=S.CN1CSC=N1 | 27.3 ± 0.6 | 75.3 ± 0.6 |  |
| CSCC/N=N\C=S | 20.8 ± 0.6 | 76.6 ± 0.6 |  |

**CC[C@@H]1C[C@H]1[SiH2]C**

| product | reaction energy (kcal/mol) | barrier (kcal/mol) | kind |
|---|---|---|---|
| CC/C=C\C[SiH2]C | -5.3 ± 0.5 | 63.0 ± 2.1 |  |
| C=C(CC)C[SiH2]C | -6.7 ± 0.5 | 67.6 ± 2.1 |  |
| CC/C=C/C[SiH2]C | -5.4 ± 0.5 | 68.2 ± 2.1 |  |

**C=NN=C=NC1=CCNC1=C**

| product | reaction energy (kcal/mol) | barrier (kcal/mol) | kind |
|---|---|---|---|
| C=NC1CNC(=C)/C1=N/C#N | -27.2 ± 0.8 | 37.6 ± 2.1 | [1,5] shift of a group |
| C=NN=C=NC1=CCN=C1C | -9.1 ± 0.8 | 67.2 ± 0.8 | [1,3] hydrogen shift |

**CC(=O)C(CN)C(C)(C)N**

| product | reaction energy (kcal/mol) | barrier (kcal/mol) | kind |
|---|---|---|---|
| C/C(O)=C/CN.C=C(C)N | 26.1 ± 0.7 | 52.5 ± 0.7 |  |
| CC(C)(N)[C@@H]1CN[C@@]1(C)O | 15.5 ± 0.7 | 54.3 ± 0.7 |  |
| CC(=O)C(CN)=C(C)C.N | 17.1 ± 0.7 | 62.7 ± 0.7 | loss of ammonia |
| CC(C)(N)/C=C/N.CC=O | 26.3 ± 0.7 | 65.1 ± 0.7 | loss of acetaldehyde |
| C/C(O)=C(/CN)C(C)(C)N | 13.0 ± 0.7 | 72.3 ± 0.7 | [1,3] hydrogen shift |

**CC(N)(S)Br.O=CP12=C3NSC31O2**

| product | reaction energy (kcal/mol) | barrier (kcal/mol) | kind |
|---|---|---|---|
| C[C@@](N)(Br)S[C@@H]1OP1[C@H]1NSC1=O | -61.2 ± 0.9 | 28.4 ± 1.0 |  |

**C[C@@H]1[C@@H]2C[C@@H]2[C@H]1N=O**

| product | reaction energy (kcal/mol) | barrier (kcal/mol) | kind |
|---|---|---|---|
| C[C@@H]1[C@@H]2C[C@@H]2C=[N+]1[O-] | -29.0 ± 0.6 | 35.8 ± 0.6 | [1,2] shift of a group |
| C=C[C@@H]1C[C@@H]1/C=N/O | -19.3 ± 0.6 | 46.9 ± 0.6 |  |